Calculated reaction path (gas phase, no zero-point energy; from a machine-learned potential, ±2 kJ/mol)

NNC(F)=C=CON → F.NN=C=C=CON (loss of hydrogen fluoride)

Reactant (Å):
N -0.8 1.8 -1.1
N -1.0 0.5 -1.6
C -0.9 -0.6 -0.8
F -1.3 -1.7 -1.4
C -0.6 -0.6 0.5
C 0.0 -0.4 1.7
O 1.4 -0.4 1.9
N 2.1 -0.4 0.7
H 0.2 1.9 -1.0
H -1.2 1.8 -0.2
H -1.8 0.4 -2.3
H -0.5 -0.3 2.6
H 3.0 -0.5 1.1
H 1.9 -1.3 0.3

Transition state (Å), 145 kJ/mol above it:
N -1.9 1.8 -1.4
N -0.9 0.7 -1.3
C -0.3 0.4 -0.3
F 0.1 -1.4 -1.2
C 0.1 0.5 0.9
C 0.7 -0.2 2.0
O 1.6 -1.1 1.8
N 2.0 -1.4 0.5
H -1.4 2.6 -1.2
H -2.6 1.6 -0.7
H -0.9 0.1 -2.1
H 0.5 0.1 3.0
H 2.5 -2.3 0.6
H 1.2 -1.5 -0.1

Product (Å), at +12 kJ/mol:
N -1.9 2.0 -1.3
N -0.8 1.1 -1.1
C -0.5 0.7 0.1
F 0.4 -1.0 -2.2
C -0.1 0.2 1.1
C 0.4 -0.5 2.1
O 1.3 -1.5 2.0
N 1.9 -1.5 0.6
H -1.7 2.5 -2.1
H -1.9 2.7 -0.5
H -0.1 -0.2 -2.0
H 0.1 -0.5 3.1
H 2.4 -2.3 0.7
H 1.1 -1.6 -0.0

Changing bonds at start, saddle and product (Å; atoms numbered as listed): N2–H11 1.01, 1.01, 1.80; C3–F4 1.34, 2.09, 3.01; F4–H11 2.38, 2.00, 0.94


C#CC1(CC)CN1 → C#C[C-](CC)[NH+]=C (ring opening)

Reactant (Å):
C 0.3 0.2 -2.6
C 0.3 -0.1 -1.5
C 0.2 -0.4 -0.0
C -1.0 0.1 0.7
C -1.1 1.6 0.7
C 0.9 -1.7 0.4
N 1.5 -0.4 0.7
H 0.4 0.4 -3.7
H -0.9 -0.3 1.7
H -1.9 -0.4 0.3
H -0.2 2.0 1.1
H -1.1 1.9 -0.4
H -1.9 1.9 1.2
H 0.5 -2.2 1.2
H 1.4 -2.3 -0.4
H 2.3 -0.2 0.1

Transition state (Å), 188 kJ/mol above it:
C 0.6 0.4 -2.7
C 0.5 0.1 -1.5
C 0.3 -0.2 -0.2
C -1.0 0.1 0.6
C -1.2 1.6 0.6
C 1.1 -2.0 0.8
N 1.4 -0.6 0.5
H 0.7 0.6 -3.7
H -0.9 -0.3 1.6
H -1.8 -0.4 0.1
H -0.4 2.2 1.1
H -1.3 2.0 -0.5
H -2.2 1.8 1.1
H 1.0 -2.4 1.8
H 0.7 -2.6 -0.1
H 2.4 -0.4 0.3

Product (Å), at +58 kJ/mol:
C 1.5 1.7 -1.8
C 1.0 0.9 -1.0
C 0.4 -0.1 -0.1
C -1.0 -0.0 0.4
C -1.8 1.2 -0.2
C 0.9 -2.1 1.1
N 1.2 -1.1 0.3
H 1.9 2.4 -2.4
H -0.9 0.0 1.5
H -1.5 -1.0 0.1
H -1.3 2.1 0.1
H -1.8 1.1 -1.2
H -2.8 1.1 0.2
H 1.7 -2.8 1.3
H -0.1 -2.2 1.5
H 2.2 -1.1 -0.1

Bond lengths, start to saddle to product (Å; atoms in order): C3–C6 1.48, 2.12, 2.43


CC(O)(C#CCO)CN → C=N.CC(O)=C=CCO

Reactant (Å):
C 0.1 2.1 1.1
C 0.4 1.1 0.0
O 0.3 1.8 -1.2
C -0.6 0.0 0.0
C -1.3 -1.0 0.0
C -2.2 -2.1 -0.0
O -1.6 -3.1 -0.8
C 1.8 0.6 0.2
N 2.2 -0.4 -0.8
H 0.2 1.7 2.1
H 0.8 3.0 1.0
H -0.9 2.5 1.0
H 0.2 1.2 -1.9
H -2.3 -2.5 1.0
H -3.2 -1.8 -0.4
H -2.2 -3.9 -0.8
H 1.9 0.1 1.2
H 2.5 1.4 0.2
H 2.3 0.0 -1.7
H 1.6 -1.2 -0.9

Transition state (Å), 211 kJ/mol above it:
C -0.0 2.2 1.4
C -0.1 1.4 0.1
O -0.1 2.2 -1.0
C -0.8 0.2 0.0
C -0.7 -1.0 -0.2
C -1.6 -2.2 -0.4
O -1.0 -3.1 -1.3
C 1.8 0.4 0.2
N 1.8 -0.8 -0.4
H -0.0 1.6 2.2
H 0.9 2.8 1.4
H -0.8 2.9 1.4
H -0.3 1.7 -1.8
H -1.8 -2.7 0.6
H -2.6 -1.9 -0.7
H -1.6 -3.9 -1.3
H 1.9 0.5 1.2
H 2.2 1.3 -0.4
H 2.0 -0.8 -1.4
H 0.6 -1.2 -0.3

Product (Å), at +80 kJ/mol:
C -0.5 2.2 1.3
C -0.5 1.4 0.0
O -0.4 2.2 -1.1
C -0.5 0.1 -0.1
C -0.5 -1.2 -0.1
C -1.8 -2.0 -0.2
O -1.6 -2.9 -1.4
C 2.7 0.3 0.1
N 3.0 -0.9 -0.3
H -0.5 1.6 2.1
H 0.4 2.8 1.3
H -1.3 2.9 1.3
H -0.4 1.6 -1.9
H -1.9 -2.6 0.7
H -2.6 -1.4 -0.3
H -2.4 -3.5 -1.3
H 2.5 0.4 1.2
H 2.6 1.2 -0.5
H 3.1 -0.8 -1.3
H 0.4 -1.8 -0.1

Bond lengths, start to saddle to product (Å; atoms in order): C2–C8 1.54, 2.14, 3.31; N9–H20 1.01, 1.30, 2.70; C5–H20 3.05, 1.35, 1.09